Addition: 10 computed examples (gas phase, no zero-point energy; relative to separate molecules; closed-shell steps only; machine-learned potential, ±4 kJ/mol)

reaction energy, barrier in kJ/mol
C=CC/C=N/C.N/N=C1/O[SiH2]1>>C/N=C/C[C@@H](C)[C@@]1(N=N)O[SiH2]1  -117  97
C1=CCNSC=1.C=C1NC12CO2>>C1=C[C@@H](CC2=N[C@]23CO3)SNC1  -265  41
CC#CC[SiH3].N=CC=C=O>>CC#CC[SiH2]N/C=C\C=O  -213  108
CNC1C=C1N.N#CC(N)=C=S>>CN(C(=N)C(N)=C=S)C1C=C1N  -87  173
C1N=NCOO1.Cl/C(Br)=C1\CP1>>Cl[C@@](Br)([C@@H]1CP1)N1COOC=N1  -163  156
C=CC(Cl)ON.CCCC1CS1>>CCC[C@@]1(CC[C@H](Cl)ON)CS1  -117  364
C=C(C)CN.CC1=CSNO1>>C/C(=C\N)C[C@@H]1SNO[C@H]1C  -105  167
C1NC12CN2.O=CC1=CCO1>>O/C=C1/OC[C@@H]1[C@H]1N[C@]12CN2  -118  217
C=C1ON2CC12.CONC(N)O>>CON[C@@H](O)[NH2+]C[C-]1ON2C[C@@H]12  241  258
C1=CSCPC1.CP1CCCN1>>CP1NCC[C@@H]1[C@@H]1CCPCS1  -94  386